[1,5] hydrogen shift, calculated (gas phase, no zero-point energy; closed-shell steps only; from a machine-learned potential)

(reaction energy, barrier; eV)
- C/N=C(C=N)/N=C(/C)O → CN/C(C=N)=N\C(C)=O: -0.23 ± 0.03, 0.12 ± 0.03
- CCC(=O)/C(C)=C(/C)O → CC/C(O)=C(\C)C(C)=O: 0.00 ± 0.02, 0.17 ± 0.02
- O=C1NCN/C1=C/O → O=CC1=C(O)NCN1: +0.57 ± 0.02, 0.58 ± 0.02
- C/C(C#N)=C(O)/N=C\O → CC(C#N)/C(O)=N\C=O: -0.30 ± 0.03, 0.93 ± 0.03
- C/[O+]=C/C=C/CCN → COC=C=CCC[NH3+]: +0.30 ± 0.02, 1.00 ± 0.03
- CC/C(C)=C(/C)N=O → C/C=C(C)\C(C)=N/O: -0.53 ± 0.02, 1.05 ± 0.02
- C/N=C(/O)C=S → C=N/C(O)=C\S: +0.17 ± 0.02, 1.29 ± 0.02
- PC(=S)C1=C(CBr)C1 → P/C(S)=C1\C\C1=C/Br: -0.01 ± 0.02, 1.30 ± 0.02
- C#C/C(C=C)=C/N → C#C/C(C=N)=C/C: +0.01 ± 0.02, 1.33 ± 0.02
- C/C=C/C(C)=C(\C)CS → C=C(CS)/C(C)=C\CC: +0.16 ± 0.03, 1.79 ± 0.03
- C/C(C=C=O)=C1/CCO1 → C/C(=C/C=O)C1=CCO1: +0.17 ± 0.02, 1.80 ± 0.02
- FC1=C(Cl)CCC=N1 → FC1=NC=CCC1Cl: -0.14 ± 0.02, 1.86 ± 0.02
- CC[SiH2]/C(C)=N\C=O → CC/[SiH]=C(C)\N=C/O: +1.05 ± 0.02, 1.90 ± 0.02
- Cc1sccc1C#CC=O → C=c1sccc1=C=CC=O: +0.58 ± 0.03, 2.16 ± 0.03
- CN(C)C1=NN=C(S)C(F)C1 → CN(C)C1=C[C@H](F)[C@@H](S)N=N1: +0.66 ± 0.03, 2.37 ± 0.03
- CC(Cl)C/C(CO)=N\C#N → CC(Cl)/C=C(\CO)N=C=N: +0.54 ± 0.03, 2.70 ± 0.03
- C=C1C=CNC(C)C1 → CC1=CC=NC(C)C1: -0.04 ± 0.02, 3.16 ± 0.03
- C/C(=C\N=O)CCl → CC(=C/Cl)/C=N/O: -0.68 ± 0.02, 3.42 ± 0.02
- C=C=NC1=NCCC1 → C=C/N=C1/CCC=N1: -0.50 ± 0.02, 3.62 ± 0.02
- C#C/C(C=C)=C/N → C=C=C(C=C)C=N: +0.04 ± 0.02, 3.66 ± 0.02
- CC(=O)C1=CNCC1Cl → C/C(O)=C1\C=NCC1Cl: +0.21 ± 0.03, 3.73 ± 0.03
- C/C=C/C(C)=C(\C)CS → CC/C=C(C)/C(C)=C/S: -0.01 ± 0.03, 3.80 ± 0.03